Calculated reactions (electronic energies, gas phase; relative to separate molecules; closed-shell steps only)

{
 "reactant": "CCC(=O)C/C(N)=N/C",
 "reactions_kcal_mol": [
  {
   "product": "C/C=C(\\[O-])C/C(N)=[NH+]/C",
   "barrier": 35.5,
   "error": 0.6,
   "type": "[1,5] hydrogen shift"
  },
  {
   "product": "CCC(=O)/C=C(\\N)NC",
   "barrier": 50.1,
   "error": 0.6,
   "type": "[1,3] hydrogen shift"
  },
  {
   "product": "CCC(=O)/C=C(/N)NC",
   "barrier": 50.5,
   "error": 0.6,
   "type": "[1,3] hydrogen shift"
  },
  {
   "product": "C=C(O)CC.CN=C=N",
   "barrier": 57.2,
   "error": 0.6
  },
  {
   "product": "CC/C(O)=C/C(N)=N/C",
   "barrier": 64.3,
   "error": 0.6
  },
  {
   "product": "C=N[C@@]1(N)C[C@@]1(O)CC",
   "barrier": 72.0,
   "error": 0.6
  }
 ]
}

{
 "reactant": "CN1C[C@@H]1[C@](C)([SiH3])C(Cl)=C=N",
 "reactions_kcal_mol": [
  {
   "product": "CN1C[C@@H]1[C@](C)([SiH2-])[C@@H](Cl)C#[NH+]",
   "barrier": 63.5,
   "error": 0.8,
   "type": "[1,3] hydrogen shift"
  },
  {
   "product": "CN1C[C@@H]1[C@](C)([SiH3])[C@]1(Cl)C=N1",
   "barrier": 65.6,
   "error": 0.8
  },
  {
   "product": "C=N[C@H](C)[C@](C)([SiH3])C(Cl)=C=N",
   "barrier": 69.9,
   "error": 2.2
  },
  {
   "product": "C[C@H]1N(C)[SiH2][C@]1(C)C(Cl)=C=N",
   "barrier": 75.0,
   "error": 2.1
  }
 ]
}

{
 "reactant": "CC/C=C(C)\\C(F)=C(\\C)C#N",
 "reactions_kcal_mol": [
  {
   "product": "C/C=C/C(C)=C(/F)C(C)C#N",
   "barrier": 40.9,
   "error": 0.8,
   "type": "[1,5] hydrogen shift"
  },
  {
   "product": "C/C=C\\C(C)=C(\\F)C(C)=C=N",
   "barrier": 42.9,
   "error": 0.8,
   "type": "[1,7] hydrogen shift"
  },
  {
   "product": "CC[C@@H]1C(C)=C(F)[C@@]1(C)C#N",
   "barrier": 43.9,
   "error": 0.8,
   "type": "ring closure (ring of 4)"
  },
  {
   "product": "CC(=C=N)C1(F)CCC=C1C",
   "barrier": 86.3,
   "error": 0.8
  },
  {
   "product": "C=C1C(F)=C(C)C(=N)C1CC",
   "barrier": 96.5,
   "error": 0.8
  }
 ]
}

{
 "reactant": "C=C1[C@@H]([C@H](C)N)CN1N",
 "reactions_kcal_mol": [
  {
   "product": "C[C@@H]1N[C@@]2(C)[C@@H]1CN2N",
   "barrier": 60.9,
   "error": 0.7
  },
  {
   "product": "C=C[C@H](CN=N)[C@H](C)N",
   "barrier": 67.7,
   "error": 2.1
  },
  {
   "product": "C=C1/C(=C\\C)CN1N.N",
   "barrier": 70.8,
   "error": 0.6,
   "type": "loss of ammonia"
  }
 ]
}

{
 "reactant": "COC1(C)OCSCO1",
 "reactions_kcal_mol": [
  {
   "product": "C=O.C=S.COC(C)=O",
   "barrier": 49.5,
   "error": 0.6
  },
  {
   "product": "C=C(OC)OCSCO",
   "barrier": 50.8,
   "error": 0.6
  },
  {
   "product": "C=C1OCSCO1.CO",
   "barrier": 75.0,
   "error": 0.7,
   "type": "loss of methanol"
  }
 ]
}

{
 "reactant": "C=CC(C)(CCl)OCN",
 "reactions_kcal_mol": [
  {
   "product": "C/C=C(/C)CCl.NC=O",
   "barrier": 44.5,
   "error": 0.6
  },
  {
   "product": "C/C(=C\\CN)CCl.C=O",
   "barrier": 51.2,
   "error": 0.6,
   "type": "loss of formaldehyde"
  },
  {
   "product": "C=CC(C)(O)CCl.C=N",
   "barrier": 52.5,
   "error": 0.6
  },
  {
   "product": "C=CC(Cl)(CC)OCN",
   "barrier": 59.2,
   "error": 0.6
  },
  {
   "product": "CC1(CCl)CCNCO1",
   "barrier": 60.0,
   "error": 0.6
  }
 ]
}

{
 "reactant": "C=C(S)C(=C)C(=O)CS",
 "reactions_kcal_mol": [
  {
   "product": "O=C(CS)C1=C(S)CC1",
   "barrier": 35.2,
   "error": 0.6,
   "type": "ring closure (ring of 4)"
  },
  {
   "product": "C/C(C(=O)CS)=C1/CS1",
   "barrier": 45.1,
   "error": 2.1
  },
  {
   "product": "C=C1C(=S)CC1(O)CS",
   "barrier": 46.4,
   "error": 0.6
  },
  {
   "product": "C=C(C(C)=[SH+])/C([O-])=C/S",
   "barrier": 49.5,
   "error": 2.1,
   "type": "[1,5] hydrogen shift"
  },
  {
   "product": "C=C(C(=O)CS)C(C)=S",
   "barrier": 55.7,
   "error": 0.6,
   "type": "[1,3] hydrogen shift"
  },
  {
   "product": "C=C(S)C(=C)C=O.C=S",
   "barrier": 110.8,
   "error": 0.7
  }
 ]
}

{
 "reactant": "C=C(O)SOC.CNC1=CC1=O",
 "reactions_kcal_mol": [
  {
   "product": "C/N=C1C=C\\1O.COSC(C)=O",
   "barrier": 5.0,
   "error": 0.8
  },
  {
   "product": "C/N=C1/CC1=O.COSC(C)=O",
   "barrier": 32.8,
   "error": 0.8
  }
 ]
}

{
 "reactant": "C1[SiH2]P1.NC1(CO)CN1",
 "reactions_kcal_mol": [
  {
   "product": "OCC1(N[SiH2]CP)CN1",
   "barrier": 16.6,
   "error": 0.6
  }
 ]
}

{
 "reactant": "C=CC1=C(Br)CC1C",
 "reactions_kcal_mol": [
  {
   "product": "C=C/C(=C\\C)C(=C)Br",
   "barrier": 35.5,
   "error": 0.6,
   "type": "ring opening"
  },
  {
   "product": "C=C/C(=C/C)C(=C)Br",
   "barrier": 39.7,
   "error": 0.6,
   "type": "ring opening"
  },
  {
   "product": "C=CCC(Br)=C=CC",
   "barrier": 60.1,
   "error": 0.6
  },
  {
   "product": "C[C@@H]1C[C@@]2(Br)CC=C12",
   "barrier": 63.4,
   "error": 0.6,
   "type": "ring closure (ring of 4)"
  },
  {
   "product": "C=C[C@@]12[C@@H]([C@@H]1C)[C@@H]2Br",
   "barrier": 78.9,
   "error": 0.6
  },
  {
   "product": "C/C=C1/[C@]2(Br)C[C@]12C",
   "barrier": 80.3,
   "error": 0.6
  },
  {
   "product": "C=C[C@@]12[C@@H]([C@H]1Br)[C@@H]2C",
   "barrier": 81.0,
   "error": 0.6
  }
 ]
}

{
 "reactant": "C=C(OCC)/C(C)=C(/C)OC",
 "reactions_kcal_mol": [
  {
   "product": "CCOC1=C(C)C(C)(OC)C1",
   "barrier": 46.9,
   "error": 0.4,
   "type": "ring closure (ring of 4)"
  },
  {
   "product": "C=C.CO/C(C)=C(/C)C(C)=O",
   "barrier": 48.4,
   "error": 0.4,
   "type": "loss of ethylene"
  },
  {
   "product": "CCO/C(CC)=C(\\C)C(C)=O",
   "barrier": 51.9,
   "error": 0.5,
   "type": "[1,5] shift of a group"
  },
  {
   "product": "C=C(OCC)C(C)(C)C(C)=O",
   "barrier": 70.3,
   "error": 0.4,
   "type": "[1,3] shift of a group"
  }
 ]
}

{
 "reactant": "CC1CPC1",
 "reactions_kcal_mol": [
  {
   "product": "C=CC.C=P",
   "barrier": 62.8,
   "error": 2.0,
   "type": "retro-[2+2] cycloaddition"
  }
 ]
}